Addition: 10 computed examples (electronic energies, gas phase; relative to separate molecules; machine-learned potential, ±0.7 kcal/mol)

reaction energy in kcal/mol
- N[C@]1(F)O[C@H]1O.OCC=S → OC[C@@H]([S-])[NH2+][C@]1(F)O[C@H]1O: 8.3
- CCc1cnno1.O=C=NC1=CN1 → CC[C@]1([C@H]2N=C2N=C=O)CN=NO1: -41.4
- C=CN(C)C.C=NC → C=NCCCN(C)C: -20.3
- C/N=C/OC.C=CN(C)C → C=N[C@H](OC)[C@@H](C)N(C)C: -7.0
- C/N=C/C(F)(F)F.CCO → CCOC(NC)C(F)(F)F: -17.4
- C#N.C=NCc1ccccc1 → C=N/C=C1/C=CC=CC1C=N: 14.9
- C/N=C/P(C)C.c1c[nH]cn1 → C=N[C@H]([C@@H]1CN=CN1)P(C)C: -2.6
- C/N=C/C(N)=O.C=CC(=C)C → C=N[C@H](C(N)=O)[C@H](C)C(=C)C: -18.9
- C=NCSC.c1ccoc1 → CS/C=N/CC1C=CCO1: -12.8
- C/N=C/S.O=CO → C=NC(S)OCO: 15.3